Computed reactant, transition state and product (gas phase, electronic energies; ±0.6 kcal/mol)

C=C1[C@H](N)[C@H](N)[C@@H]1F → C/C(=C\F)C(N)C=N

17
reactant, positions in Å
C -1.17 1.57 -1.02
C -0.93 0.43 -0.39
C -0.37 0.10 0.98
N 0.37 1.12 1.66
C 0.35 -1.11 0.28
N 1.69 -0.75 -0.12
C -0.71 -0.98 -0.85
F -0.26 -1.16 -2.14
H -1.41 1.59 -2.07
H -1.11 2.51 -0.48
H -1.16 -0.28 1.63
H 1.26 1.25 1.21
H 0.57 0.83 2.61
H 0.37 -2.06 0.82
H 1.66 -0.02 -0.82
H 2.14 -1.54 -0.57
H -1.57 -1.64 -0.70

17
transition state, 44.7 kcal/mol above the reactant
C -0.10 1.18 -1.20
C -0.82 0.21 -0.49
C -0.44 -0.08 0.96
N -0.14 1.12 1.72
C 0.69 -1.01 0.64
N 1.74 -0.45 0.04
C -1.46 -0.88 -1.02
F -1.69 -0.97 -2.33
H -0.16 1.18 -2.28
H 0.09 2.13 -0.73
H -1.23 -0.62 1.47
H 0.61 1.64 1.29
H 0.18 0.87 2.65
H 0.62 -2.08 0.77
H 1.38 0.38 -0.59
H 2.38 -1.10 -0.42
H -1.93 -1.66 -0.44

17
product, -8.1 kcal/mol relative to the reactant
C -0.10 1.07 -1.38
C -0.79 0.06 -0.52
C -0.19 -0.25 0.83
N 0.03 0.98 1.59
C 1.07 -1.07 0.61
N 2.22 -0.62 0.91
C -1.90 -0.57 -0.88
F -2.48 -0.37 -2.07
H -0.54 1.11 -2.37
H -0.17 2.06 -0.93
H -0.89 -0.87 1.38
H 0.89 1.40 1.27
H 0.21 0.74 2.55
H 0.91 -2.05 0.15
H 0.96 0.83 -1.48
H 2.94 -1.29 0.67
H -2.44 -1.28 -0.27

Bond lengths, start to saddle to product (Å; atoms in order): C5–C7 1.55, 2.72, 3.36; N6–H15 1.01, 1.10, 3.06; C1–H15 3.25, 1.79, 1.09